[1,4] hydrogen shift, calculated (electronic energies, gas phase; closed-shell steps only; machine-learned potential)

barrier, reaction energy in kcal/mol
CCOC(C)=C=CCl | C/C=[O+]/[C-](C)/C=C\Cl | 41.6 ± 0.6 | 26.3 ± 2.1
C=C(F)N(O)[C@H]1C[C@@H]1C | C/C(F)=[N+](\[O-])[C@H]1C[C@@H]1C | 31.8 ± 0.6 | -2.9 ± 0.6
COC[CH+]c1ccc(Cl)cc1 | C=[O+]CCc1ccc(Cl)cc1 | 27.2 ± 0.8 | 3.3 ± 0.8
OCCC[CH+]c1ccncc1 | [OH+]=CCCCc1ccncc1 | 10.5 ± 0.8 | -10.1 ± 0.8
CN(CF)/C(N=N)=C(\[SiH3])CO | CN(CF)C(=[N+]=[N-])C([SiH3])CO | 41.9 ± 2.2 | 0.5 ± 0.8
C[CH+]C1CO1 | C=CC1C[OH+]1 | 22.9 ± 0.2 | -12.6 ± 0.2
CNNC(C)=C=NC(C)O | C/N=[NH+]\[C-](C)/C=N\C(C)O | 35.7 ± 0.7 | -1.3 ± 0.7
CB1CC=C(F)S1 | C=[B-]1CCC(F)=[S+]1 | 78.0 ± 0.5 | 43.2 ± 0.5
C/N=N/C=C=C=C=S | CN=[N+]=C=C=C=C[S-] | 97.0 ± 0.6 | 15.4 ± 0.6
CC(C)/C=C(\F)C(=O)CNN | CC(C)C/C(F)=C([O-])\C=[NH+]/N | 62.0 ± 0.8 | 19.4 ± 0.8
C=C(/N=C/NO)NN | C[C-](/N=C/NO)[NH+]=N | 70.2 ± 0.6 | 9.4 ± 0.6
NC=C=CSN | N=[S+][CH-]/C=C/N | 31.5 ± 0.4 | -1.8 ± 0.5